Calculated relative energies of isomers, kJ/mol (gas phase, no zero-point energy; best shapes found; ±2 kJ/mol)

isomer,energy
CC(C)(C)N=C=S,0
CC(C)(C)SC#N,19
[C-]#[N+]C(C)(C)SC,111

isomer,energy
CC(=S)C(C)(C)O,0
CC(=S=O)C(C)C,39
CC(C)=C(C)SO,65

isomer,energy
CC1=NC(C)C(=O)C1,0
C=CN/C(C)=C\C=O,62
C/C=N/C(C)=C\C=O,87
CC/N=C(/C)C=C=O,93
CC1=N[C@H](C)[C@H]2O[C@@H]12,118
CC1=N[C@H](C)[C@@H]1C=O,119
C=C(/C=C/O)/N=C/C,128
C/C=N/C(C)=C=CO,197

isomer,energy
C[Si](C)(C)c1ccnc(N)n1,0
C[Si](C)(C)c1ccnc(=N)[nH]1,61
C[Si](C)(C)c1cc[nH]c(=N)n1,72

isomer,energy
Cn1c(Cl)ccnc1=O,0
COc1nccc(Cl)n1,7
ClC1=NC2(CO2)N=CC1,166
COC1=NC(Cl)=C=CN1,241
COC1(Cl)N=C=CC=N1,319

isomer,energy
FC(F)(F)Oc1ncccn1,0
O=c1ncccn1C(F)(F)F,19
FC(F)(F)Oc1ncc[c-][nH+]1,186
FC(F)(F)OC1=NC=C=CN1,260